Calculated barriers (gas phase, no zero-point energy; relative to separate molecules; closed-shell steps only; from a machine-learned potential, ±0.8 kcal/mol)

CN(C)C.CS(=O)(=O)CC(=O)F
  CF.CN(C)C(=O)CS(C)(=O)=O   barrier 65.1 kcal/mol